Partners for C=C/C=C\OC: lowest calculated barriers found (gas phase, electronic energies; relative to separate molecules; from a machine-learned potential, ±0.5 kcal/mol)

hydroxyborane: CO/C=C\C(C)BO, barrier 18.5 kcal/mol, ΔE -31.5 kcal/mol
1,3-butadiene: CO/C=C\C1CC=CCC1, barrier 24.6 kcal/mol, ΔE -39.5 kcal/mol
hydrogen sulfide: C/C=C\C(S)OC, barrier 31.6 kcal/mol, ΔE -15.3 kcal/mol
hydrogen cyanide: COC1C=CCN=C1, barrier 33.7 kcal/mol, ΔE -19.1 kcal/mol
hydrogen fluoride: C=CCC(F)OC, barrier 35.8 kcal/mol, ΔE -16.6 kcal/mol
methanethiol: COC/C=C\CSC, barrier 38.5 kcal/mol, ΔE -16.1 kcal/mol